Computed reactant, transition state and product (gas phase, electronic energies; ±0.6 kcal/mol)

CC1(O)N=CCc2occc21 → CC(=O)c1ccoc1CC=N

Start (Å)
C 0.4 0.6 2.1
C 0.3 0.9 0.6
O 1.3 1.9 0.2
N -1.0 1.5 0.4
C -1.9 0.9 -0.3
C -1.8 -0.4 -1.1
C -0.4 -0.9 -1.0
O 0.0 -2.0 -1.6
C 1.3 -2.1 -1.3
C 1.7 -1.1 -0.5
C 0.6 -0.3 -0.3
H -0.3 -0.1 2.4
H 1.4 0.3 2.3
H 0.2 1.5 2.6
H 1.0 2.7 0.6
H -2.9 1.5 -0.4
H -2.5 -1.1 -0.6
H -2.1 -0.2 -2.1
H 1.8 -2.9 -1.8
H 2.7 -0.9 -0.1

Saddle point (Å), 44.5 kcal/mol above the start
C -2.2 -0.3 -0.3
C -0.8 0.0 -0.9
O -0.8 0.5 -2.1
N -0.2 -1.3 -1.2
C 1.0 -1.7 -0.8
C 1.6 -1.2 0.5
C 1.1 0.1 0.7
O 1.7 0.9 1.6
C 1.0 2.1 1.6
C -0.0 2.0 0.7
C 0.0 0.7 0.1
H -2.8 -0.9 -1.0
H -2.8 0.7 -0.2
H -2.2 -0.8 0.7
H -0.5 -0.9 -2.3
H 1.5 -2.5 -1.4
H 1.4 -1.9 1.3
H 2.7 -1.2 0.3
H 1.3 2.9 2.2
H -0.7 2.8 0.4

Product (Å), +11.5 kcal/mol from the start
C -2.4 -0.1 -0.5
C -1.1 0.6 -1.0
O -1.0 1.1 -2.1
N -0.0 -1.8 -1.3
C 1.1 -2.0 -0.7
C 1.6 -1.2 0.4
C 0.9 0.2 0.6
O 1.6 0.9 1.5
C 1.0 2.1 1.6
C -0.0 2.2 0.7
C -0.1 0.9 0.1
H -3.0 -0.3 -1.4
H -2.9 0.6 0.1
H -2.1 -0.9 0.1
H -0.2 -2.5 -2.0
H 1.8 -2.9 -0.9
H 1.5 -1.7 1.3
H 2.7 -1.0 0.3
H 1.4 2.8 2.3
H -0.7 3.0 0.6

Bond lengths, start to saddle to product (Å; atoms in order): C2–N4 1.47, 1.54, 2.71; O3–H15 0.96, 1.45, 3.72; N4–H15 2.33, 1.17, 1.02


NC(N)/C=C/SS → NC(N)CC=S=S ([1,4] hydrogen shift)

Start (Å)
N -0.8 -1.8 1.3
C 0.1 -0.7 1.1
N -0.6 0.4 1.7
C 0.4 -0.5 -0.3
C -0.1 0.5 -1.1
S 0.2 0.6 -2.8
S 0.4 2.6 -3.1
H -0.3 -2.7 1.0
H -1.6 -1.7 0.7
H 1.0 -0.9 1.6
H -0.8 0.2 2.6
H 0.0 1.2 1.7
H 1.1 -1.2 -0.8
H -0.7 1.3 -0.6
H 1.7 2.8 -2.8

Saddle point (Å), 55.2 kcal/mol above the start
N -0.1 -1.5 1.5
C 0.4 -0.3 0.9
N -0.4 0.8 1.4
C 0.3 -0.3 -0.6
C -0.8 0.2 -1.3
S -0.5 0.4 -3.0
S 0.5 2.1 -2.5
H 0.4 -2.3 1.2
H -1.1 -1.7 1.2
H 1.5 -0.3 1.2
H -0.3 0.8 2.4
H -0.0 1.7 1.1
H 1.0 -1.0 -1.1
H -1.5 0.8 -0.8
H 0.9 0.9 -1.1

Product (Å), +3.5 kcal/mol from the start
N -1.0 -1.3 0.6
C 0.3 -0.6 0.9
N -0.0 0.5 1.8
C 1.0 -0.1 -0.4
C 0.1 0.9 -1.1
S -0.4 0.6 -2.6
S -1.5 1.9 -3.4
H -0.9 -2.1 0.1
H -1.6 -0.7 0.2
H 0.9 -1.4 1.3
H -0.5 0.2 2.6
H 0.8 0.9 2.1
H 1.2 -0.9 -1.0
H -0.2 1.8 -0.6
H 1.9 0.4 -0.1

Bond lengths, start to saddle to product (Å; atoms in order): S7–H15 1.34, 1.87, 5.01; C4–H15 4.24, 1.37, 1.09